Calculated relative energies of isomers, kcal/mol (gas phase, electronic energies; best shapes found; machine-learned potential, ±0.6 kcal/mol)

isomer,energy
COCC(=O)C(C)(O)S,0.0
COC[C@]1(O)S[C@]1(C)O,6.0
CO/C=C(/O)C(C)(O)S,12.9

isomer,energy
CC1SCCCP1F,0.0
C[C@H]1CP(F)[C@H](C)S1,0.0
FP1CCCSCC1,6.7
CCP(F)CCC=S,21.2
C=CCP(F)C(C)S,21.3

isomer,energy
CCN(N)B/C(Cl)=N\C,0.0
CC[N+](=N)[BH2-]/C(Cl)=N\C,23.0
C=NC1(Cl)[BH2-][N+]1(N)CC,34.5

isomer,energy
CC1SNOC1=O,0.0
CC(C=O)SN=O,18.6
CC1=C(O)ONS1,23.2

isomer,energy
C=C(Cl)C(=O)SC[SiH3],0.0
C[SiH2]SC1=C(Cl)CO1,9.3
[SiH3]CSC1=C(Cl)CO1,36.5

isomer,energy
CC(C=O)CC=S,0.0
C/C=C/COC=S,5.3
C[C@H]1C[C@@H]1OC=S,13.3